Computed reactions and their energies (gas phase, no zero-point energy; products apart; machine-learned potential, ±0.02 eV)

C=CC(CC)OC=N
- CC/C=C/CNC=O: energy change -0.66 eV
- C=C/C=C/C.NC=O: energy change -0.01 eV
- C/C=C/CC.N=C=O: energy change -0.40 eV
- C/C=C\CC.N=C=O: energy change -0.35 eV
- CC[C@@H]1OC=N[C@@H]1C: energy change -0.72 eV
- C=C=CCC.NC=O: energy change 0.65 eV
- C=C/C=C/C.N=CO: energy change 0.45 eV
- CCC1=CCC(N)O1: energy change -0.59 eV